Easiest reactions found, calculated (gas phase, electronic energies; reactants and products apart; closed-shell steps only)

{
 "reactant": "COC(=O)C1=CC(=O)NC1=O.[SiH4]",
 "reactions_kj_mol": [
  {
   "product": "CO/C(O[SiH3])=C1/CC(=O)NC1=O",
   "reaction_energy": -147,
   "barrier": 122,
   "error": 4,
   "type": "addition"
  },
  {
   "product": "COC(=O)C1=CC(O[SiH3])NC1=O",
   "reaction_energy": -116,
   "barrier": 169,
   "error": 4,
   "type": "addition"
  },
  {
   "product": "COC(=O)C1C=C([O-])[NH+]=C1O[SiH3]",
   "reaction_energy": -10,
   "barrier": 169,
   "error": 4,
   "type": "addition"
  }
 ]
}

* * *

{
 "reactant": "O=CC1=CC(=O)NC1=O.c1ccoc1",
 "reactions_kj_mol": [
  {
   "product": "O=C1NC(=O)C(c2ccco2)/C1=C\\O",
   "reaction_energy": -118,
   "barrier": 78,
   "error": 4,
   "type": "addition"
  },
  {
   "product": "O=C1NC(=O)[C@H]2C1=CO[C@H]1OC=C[C@H]12",
   "reaction_energy": -80,
   "barrier": 83,
   "error": 4,
   "type": "[4+2] cycloaddition"
  },
  {
   "product": "O=C1NC(=O)[C@H]2C1=CO[C@@H]1OC=C[C@@H]12",
   "reaction_energy": -74,
   "barrier": 89,
   "error": 4,
   "type": "[4+2] cycloaddition"
  },
  {
   "product": "O=CC1=CC(=O)N(C2C=CCO2)C1=O",
   "reaction_energy": -16,
   "barrier": 186,
   "error": 4,
   "type": "addition"
  },
  {
   "product": "O=C[C@]12C=C(NC1=O)O[C@@H]1OC=C[C@@H]12",
   "reaction_energy": 251,
   "barrier": 284,
   "error": 4,
   "type": "[4+2] cycloaddition"
  },
  {
   "product": "O=C[C@]12C=C(NC1=O)O[C@H]1C=CO[C@H]12",
   "reaction_energy": 265,
   "barrier": 286,
   "error": 4,
   "type": "[4+2] cycloaddition"
  }
 ]
}

* * *

{
 "reactant": "CC#C/N=C\\P.N=C1COCO1",
 "reactions_kj_mol": [
  {
   "product": "CC(=C=NC=[PH3])OCOCC#N",
   "reaction_energy": 119,
   "barrier": 269,
   "error": 4
  }
 ]
}

* * *

{
 "reactant": "N=C=NC[SiH3].Oc1ccccc1",
 "reactions_kj_mol": [
  {
   "product": "N#CN(C[SiH3])C1C=C(O)C=CC1",
   "reaction_energy": 40,
   "barrier": 179,
   "error": 4,
   "type": "addition"
  },
  {
   "product": "N=C(/N=C\\[SiH3])C1CC=CC=C1O",
   "reaction_energy": 41,
   "barrier": 190,
   "error": 4,
   "type": "addition"
  },
  {
   "product": "N=C=NC[SiH2]C1C=CCC(O)=C1",
   "reaction_energy": 10,
   "barrier": 205,
   "error": 4,
   "type": "addition"
  },
  {
   "product": "N=C1[C@H]2C=C[C@H](C=C2O)N1C[SiH3]",
   "reaction_energy": 47,
   "barrier": 206,
   "error": 4,
   "type": "[4+2] cycloaddition"
  },
  {
   "product": "N=C(/N=C/[SiH3])C1C=CC=C(O)C1",
   "reaction_energy": 44,
   "barrier": 221,
   "error": 4,
   "type": "addition"
  }
 ]
}

* * *

{
 "reactant": "Cl.N=C=NCC(F)F",
 "reactions_kj_mol": [
  {
   "product": "N/C(Cl)=N/CC(F)F",
   "reaction_energy": -81,
   "barrier": 59,
   "error": 2,
   "type": "addition"
  },
  {
   "product": "N=C(Cl)NCC(F)F",
   "reaction_energy": -86,
   "barrier": 76,
   "error": 2,
   "type": "addition"
  },
  {
   "product": "Cl.N#CNCC(F)F",
   "reaction_energy": -14,
   "barrier": 300,
   "error": 3,
   "type": "hydrogen shift, carried by another molecule"
  }
 ]
}

* * *

{
 "reactant": "Br.COC(=O)CN=C=N",
 "reactions_kj_mol": [
  {
   "product": "CO.N=C=NCC(=O)Br",
   "reaction_energy": 53,
   "barrier": 125,
   "error": 3
  },
  {
   "product": "COC(=O)CBr.N=C=N",
   "reaction_energy": -1,
   "barrier": 259,
   "error": 3
  }
 ]
}

* * *

{
 "reactant": "C#[N+][O-].CC(=O)OC1=CC(=O)NC1=O",
 "reactions_kj_mol": [
  {
   "product": "CC(=O)O[C@]12C=NO[C@H]1C(=O)NC2=O",
   "reaction_energy": -178,
   "barrier": 58,
   "error": 4,
   "type": "[3+2] cycloaddition"
  },
  {
   "product": "CC(=O)OC1=CC(O/C=N\\O)=NC1=O",
   "reaction_energy": -16,
   "barrier": 70,
   "error": 4,
   "type": "addition"
  },
  {
   "product": "CC1(OC2=CC(=O)NC2=O)OC=NO1",
   "reaction_energy": -113,
   "barrier": 90,
   "error": 4,
   "type": "[3+2] cycloaddition"
  },
  {
   "product": "CC(=O)OC1(C=[N+]=O)C=C([O-])NC1=O",
   "reaction_energy": 76,
   "barrier": 97,
   "error": 9,
   "type": "addition"
  },
  {
   "product": "CC(=O)OC1=CC(=O)N(/C=N\\O)C1=O",
   "reaction_energy": -112,
   "barrier": 128,
   "error": 4,
   "type": "addition"
  },
  {
   "product": "C=NOC1=C(OC(C)=O)C(=O)NC1=O",
   "reaction_energy": -85,
   "barrier": 179,
   "error": 4,
   "type": "addition"
  },
  {
   "product": "CC(=O)OC1=CC(=O)NC1=O.[C-]#[N+]O",
   "reaction_energy": 61,
   "barrier": 187,
   "error": 4,
   "type": "hydrogen shift, carried by another molecule"
  }
 ]
}

* * *

{
 "reactant": "CCB(O)OCN=O",
 "reactions_kj_mol": [
  {
   "product": "CCB([O-])OC[NH+]=O",
   "reaction_energy": 123,
   "barrier": 166,
   "error": 3,
   "type": "[1,5] hydrogen shift"
  },
  {
   "product": "CCB(O)O/C=N/O",
   "reaction_energy": -73,
   "barrier": 262,
   "error": 2,
   "type": "[1,3] hydrogen shift"
  },
  {
   "product": "CCB1OCN(O)O1",
   "reaction_energy": 65,
   "barrier": 268,
   "error": 2
  },
  {
   "product": "CC.O=BOCN=O",
   "reaction_energy": 112,
   "barrier": 281,
   "error": 2,
   "type": "loss of ethane"
  }
 ]
}

* * *

{
 "reactant": "C#N.Cc1ccc(CN=C=N)cc1",
 "reactions_kj_mol": [
  {
   "product": "Cc1ccc(CN(C#N)C=N)cc1",
   "reaction_energy": -62,
   "barrier": 117,
   "error": 4,
   "type": "addition"
  },
  {
   "product": "Cc1ccc(/C=N\\C(=N)C=N)cc1",
   "reaction_energy": -39,
   "barrier": 172,
   "error": 4,
   "type": "addition"
  }
 ]
}

* * *

{
 "reactant": "CCN=C=N.S",
 "reactions_kj_mol": [
  {
   "product": "CC/N=C(/N)S",
   "reaction_energy": -84,
   "barrier": 110,
   "error": 2,
   "type": "addition"
  },
  {
   "product": "CCNC(=N)S",
   "reaction_energy": -86,
   "barrier": 131,
   "error": 2,
   "type": "addition"
  },
  {
   "product": "CCNC#N.S",
   "reaction_energy": -17,
   "barrier": 258,
   "error": 3,
   "type": "hydrogen shift, carried by another molecule"
  }
 ]
}

* * *

{
 "reactant": "CC(=O)CCN=C=N.F",
 "reactions_kj_mol": [
  {
   "product": "CC(=O)CC/N=C(/N)F",
   "reaction_energy": -69,
   "barrier": 98,
   "error": 3,
   "type": "addition"
  }
 ]
}

* * *

{
 "reactant": "N=C=NCCO.P",
 "reactions_kj_mol": [
  {
   "product": "N/C(P)=N/CCO",
   "reaction_energy": -92,
   "barrier": 193,
   "error": 2,
   "type": "addition"
  },
  {
   "product": "N=CN(P)CCO",
   "reaction_energy": -103,
   "barrier": 240,
   "error": 2,
   "type": "addition"
  }
 ]
}